Loss of methanol: 6 computed examples (electronic energies, gas phase; products apart; closed-shell steps only)

barrier, reaction energy in kcal/mol
- CO[C@@](C)(CO)[C@H](C)C=N → C/C(C=N)=C(/C)CO.CO: 61.8 ± 0.7, 16.2 ± 0.7
- C=CN[C@@H](Cl)[C@H](C)OC → C=CN/C(Cl)=C/C.CO: 74.5 ± 0.6, 20.1 ± 0.6
- CC(O)(CO)CCO → CC(=O)CCO.CO: 88.0 ± 0.4, 13.4 ± 0.3
- C=NOC1(OC)CCOC1 → C=NOC1=CCOC1.CO: 71.9 ± 0.7, 24.3 ± 0.7
- CCSC(OC)/C(C)=C\O → CCS/C=C(/C)C=O.CO: 35.5 ± 0.7, 9.4 ± 0.7
- COC(=O)C(C)SS → CC1SSC1=O.CO: 48.5 ± 0.6, 24.7 ± 0.6